Loss of propene, calculated reaction energy (gas phase, electronic energies; products apart; closed-shell steps only)

reaction energy in kJ/mol
C=C(CC)C(Cl)C(C)C | C=CC.CC/C(C)=C/Cl | 106 ± 3
C=CCC(O)(CC)C(=C)C | C=C(C)C(=O)CC.C=CC | 31 ± 2
CC(C)C(C)N=C=O | C/C=N/C=O.C=CC | 176 ± 2
COCC(C)(C)OC(C)C | C=CC.COCC(C)(C)O | 60 ± 2
CCCN(C)SCN | C=CC.CNSCN | 75 ± 2
CC(C)C(=O)C(N)=O | C=CC.NC(=O)C=O | 136 ± 2
C=C(CC)C(Cl)C(C)C | C=C(CC)CCl.C=CC | 112 ± 3
CC(C)O[C@H]1C[C@]1(N)O | C=CC.N[C@]1(O)C[C@@H]1O | 75 ± 3
C=C=C=C(OC)N(C)CCC | C=C=C/C(=N/C)OC.C=CC | 42 ± 3
C=CC(CC)(CCC)C(C)=S | C/C=C(\CC)C(C)=S.C=CC | 74 ± 3
C=C1CC1(O)C(C)C | C=CC.CC1=C(O)C1 | 152 ± 1
CC(C)C(=O)C(C)(C)S | C=CC.CC(C)(S)C=O | 124 ± 3